[R]C1CCCC1=O: calculated barriers against R (gas phase, no zero-point energy; closed-shell steps only; lowest routes found; machine-learned potential)

R = allyl: C=CCC1CCCC1=O → C=CCC(=C=O)CCC

R,barrier / eV,reaction energy / eV
2-thienyl,3.24 ± 0.03,0.87 ± 0.03
4-methoxyphenyl,3.39 ± 0.02,0.84 ± 0.02
chloro,3.64 ± 0.02,1.16 ± 0.02
methoxymethyl,3.71 ± 0.02,0.97 ± 0.02
chloromethyl,3.69 ± 0.02,0.98 ± 0.02
dimethylphosphino,3.56 ± 0.03,0.76 ± 0.03
acetyl,3.59 ± 0.02,0.67 ± 0.02
trifluoromethyl,3.86 ± 0.03,0.96 ± 0.03
carbamoyl,3.50 ± 0.03,0.90 ± 0.03
2-hydroxyethyl,3.74 ± 0.02,1.10 ± 0.02
carboxymethyl,3.69 ± 0.02,1.08 ± 0.02
hydroxymethyl,3.66 ± 0.01,1.04 ± 0.01
trifluoromethoxy,3.75 ± 0.03,1.25 ± 0.03
bromo,3.70 ± 0.02,1.13 ± 0.02
cyanomethyl,3.81 ± 0.03,1.08 ± 0.03
trimethylsilyl,3.64 ± 0.03,0.63 ± 0.03
phenoxy,3.61 ± 0.02,1.23 ± 0.02
difluoromethyl,3.79 ± 0.03,1.01 ± 0.03
propynyl,3.45 ± 0.02,0.82 ± 0.02
dihydroxyboryl,3.50 ± 0.03,0.74 ± 0.03
allyl,3.74 ± 0.02,1.01 ± 0.02
fluoromethyl,3.83 ± 0.02,0.97 ± 0.02
ethyl,3.63 ± 0.01,0.99 ± 0.01
2-oxopropyl,3.67 ± 0.02,1.07 ± 0.02
silyl,3.66 ± 0.02,0.64 ± 0.02
H,3.80 ± 0.01,0.94 ± 0.01
methylsulfonyl,3.87 ± 0.03,0.93 ± 0.03
methyl,3.63 ± 0.01,1.00 ± 0.01
phenyl,3.41 ± 0.02,0.82 ± 0.02